Computed reactions, easiest found (gas phase, no zero-point energy; reactants and products apart; machine-learned potential, ±0.5 kcal/mol)

C#CCF.F

| product | barrier (kcal/mol) | reaction energy (kcal/mol) | kind |
|---|---|---|---|
| C=C(F)CF | 49 | -29 | addition |
| F/C=C/CF | 51 | -27 | addition |
| C=C=CF.F | 53 | 0 |  |
| C#C.FCF | 96 | 6 |  |

C#CCC=C.F

| product | barrier (kcal/mol) | reaction energy (kcal/mol) | kind |
|---|---|---|---|
| C#CCC(C)F | 46 | -18 | addition |
| C=CCC(=C)F | 47 | -28 | addition |
| C#CCCCF | 50 | -14 | addition |
| C=CC/C=C/F | 53 | -24 | addition |